Computed barriers and reaction energies (electronic energies, gas phase; reactants and products apart; closed-shell steps only; machine-learned potential, ±0.8 kcal/mol)

C[C@@H]1C(=O)[C@@:1](C)([OH:2])[O:3][SiH2]N1C>>CC(C(=O)[C:1](C)=[O:2])N(C)[SiH2][OH:3]
broken C1–O3, O2–H4; formed O3–H4
Ea = 44.8 kcal/mol; ΔE 0.9 kcal/mol

C[C@@H]1C(=O)[C@:1](O)([CH3:2])[O:3][SiH2]N1C>>CC(C(=O)[C:1](O)=[CH2:2])N(C)[SiH2][OH:3]
broken C1–O3, C2–H4; formed O3–H4
Ea = 54.5 kcal/mol; ΔE 3.7 kcal/mol

CN1[SiH2]O[C@](C)(O)C(=[O:2])[C@H:1]1C>>CN1[SiH2]OC(C)(O)C([OH:2])=[C:1]1C
broken C1–H3; formed O2–H3
Ea = 72.6 kcal/mol; ΔE 4.4 kcal/mol

C[C@@H]1C(=[O:1])[C@@:2](C)(O)[O:3][SiH2:4]N1C>>CC(/C([OH:1])=[C:2](\C)O)N(C)[SiH:4]=[O:3]
broken C2–O3, Si4–H5; formed O1–H5
Ea = 75.0 kcal/mol; ΔE 23.5 kcal/mol

C[C@@H]1C(=O)[C@@:1]([CH3:2])([OH:3])O[SiH2]N1C>>CC1C(=O)[C:1](=[CH2:2])O[SiH2]N1C.[OH2:3]
broken C1–O3, C2–H4; formed O3–H4
Ea = 76.4 kcal/mol; ΔE 17.7 kcal/mol

C[C@H]1N(C)[SiH2]O[C@:2](C)([OH:3])[C:1]1=O>>CC(N(C)[SiH2]O[C:2](C)=[O:3])[CH:1]=O
broken C1–C2, O3–H4; formed C1–H4
Ea = 78.8 kcal/mol; ΔE -7.4 kcal/mol

BrC/[CH:4]=C/[CH3:3].CC1(O)N[C:1]1=[O:2]>>C[C@]1(O)N[C@@:1]1([OH:2])[C@@H:4](C=[CH2:3])CBr
broken C3–H5; formed C1–C4, O2–H5
Ea = 34.6 kcal/mol; ΔE -16.7 kcal/mol

CC/[CH:2]=[CH:3]\Cl.C[NH:1]P1NN1>>CC[CH2:2][CH:3](Cl)[N:1](C)P1NN1
broken N1–H4; formed N1–C3, H4–C2
Ea = 62.7 kcal/mol; ΔE -24.5 kcal/mol

CC/[CH:2]=[CH:3]\Cl.C[NH:1]P1NN1>>CC[CH:2]([N:1](C)P1NN1)[CH2:3]Cl
broken N1–H4; formed N1–C2, H4–C3
Ea = 77.3 kcal/mol; ΔE -18.0 kcal/mol